Easiest reactions found, calculated (gas phase, electronic energies; products apart; closed-shell steps only; from a machine-learned potential, ±0.8 kcal/mol)

# C=CC[C@@H](ON)[C@H](C)/C=C/C

| product | barrier (kcal/mol) | reaction energy (kcal/mol) | kind |
|---|---|---|---|
| C/C=C/[C@@H](C)[C@H]1C[C@H](C)NO1 | 56.1 | -17.1 |  |
| C=C/C=C/C(C)/C=C/C.NO | 64.1 | 13.9 |  |